Calculated reactions, lowest barriers found (electronic energies, gas phase; reactants and products apart; closed-shell steps only)

reaction, barrier, reaction energy (kJ/mol)
C=CO.N#CC1CN1>>N=C(CC=O)C1CN1  102 ± 2  -77 ± 2
C=CO.N#CC1CN1>>O=CC/N=C/C1CN1  192 ± 2  -42 ± 2
C=CO.N#CC1CN1>>N#C[C@@H]1CNC[C@@H]1O  197 ± 9  -191 ± 2
C=CO.N#CC1CN1>>C[C@@H](O)N1C[C@@H]1C#N  215 ± 2  -102 ± 2
C=CO.N#CC1CN1>>N#CC1CN1CCO  282 ± 2  -72 ± 2
C=CO.O=C(O)C1CN1>>O=CCC(O)(O)C1CN1  130 ± 3  -31 ± 3
C=CO.O=C(O)C1CN1>>O=CCO[C@@H](O)[C@H]1CN1  287 ± 3  +22 ± 3
C=CO.O=C(O)C1CN1>>O=CCO[C@@H](O)[C@@H]1CN1  288 ± 3  +32 ± 3
NC(=O)C1CN1.O>>NC(O)(O)C1CN1  195 ± 2  +22 ± 2
NC(=O)C1CN1.O>>N.O=C(O)C1CN1  200 ± 2  +6 ± 2
NC(=O)C1CN1.O>>NC(=O)C(N)CO  257 ± 2  -107 ± 2
NC(=O)C1CN1.O>>C1CN1.NC(=O)O  352 ± 2  0 ± 2
NCC1CN1.O>>NCC(N)CO  239 ± 2  -108 ± 2
NCC1CN1.O>>NCC(O)CN  244 ± 2  -105 ± 2